[1,4] shift of a group, calculated reaction energy and barrier (gas phase, no zero-point energy; closed-shell steps only; machine-learned potential)

reaction energy, barrier in kJ/mol
- C=C=COC(C)(C)F → C=C(F)[CH-][O+]=C(C)C: 134 ± 2, 273 ± 2
- CN(SO)SC(=S)S → C/N=[S+]\[C-](S)SSO: 64 ± 2, 183 ± 2
- CC1=C(C(F)=S)S1 → CC1=C([S-])C(F)=[S+]1: 89 ± 9, 121 ± 9
- CNN1CSC1(C)O → C[NH+]1CN1C(C)(O)[S-]: 89 ± 2, 189 ± 3